Computed activation energies (gas phase, electronic energies; relative to separate molecules; closed-shell steps only; machine-learned potential)

reaction, barrier (kcal/mol)
O/C(S)=C/C1CO1 >> OC/C=C\C(O)=S  13 ± 1
O/C(S)=C/C1CO1 >> OC/C=C/C(O)=S  26 ± 1
O/C(S)=C/C1CO1 >> CO/C=C/C(O)=S  42 ± 1
O/C(S)=C/C1CO1 >> O=C(S)/C=C\CO  48 ± 1
O/C(S)=C/C1CO1 >> O=C=CC1CO1.S  49 ± 1
O/C(S)=C/C1CO1 >> O=C/C=C\C(O)S  57 ± 2
CCC(CC)=C(NC)C(C)C >> C.C=C(CC)C(NC)=C(C)C  78 ± 1
CCC(CC)=C(NC)C(C)C >> CCC.CCC(=C=NC)CC  111 ± 1
COC(N)(S)/C(C)=C(\N)Cl >> C/C(C(N)=S)=C(/N)Cl.CO  31 ± 1
COC(N)(S)/C(C)=C(\N)Cl >> COC([NH3+])([S-])/C(C)=C(\N)Cl  33 ± 1
COC(N)(S)/C(C)=C(\N)Cl >> COC(=S)/C(C)=C(\N)Cl.N  33 ± 1
COC(N)(S)/C(C)=C(\N)Cl >> COC(N)(S)C(C)=C=N.Cl  43 ± 1
COC(N)(S)/C(C)=C(\N)Cl >> C/C(=C(\N)S)C(N)Cl.C=O  49 ± 1
C/C=C\C1=NC(CBr)C1 >> C=C(/C=C\C)/N=C/CBr  36 ± 1
C/C=C\C1=NC(CBr)C1 >> C=C(/C=C\C)/N=C\CBr  39 ± 1
C=CC(ON)C(N)N >> C/C=C/ON.N=CN  46 ± 1
C=CC(ON)C(N)N >> C/C=C/C(N)N.N=O  48 ± 1
C=CC(ON)C(N)N >> C=CC(C=N)ON.N  58 ± 1
CN(C)C#CC(N)=O >> CN(C)C#CC(=N)O  48 ± 1
CN(C)C#CC(N)=O >> C[N+](C)=C=CC(=N)[O-]  57 ± 1
CN(C)C#CC(N)=O >> CN(C)C(N)=C=C=O  59 ± 1
CN(C)C#CC(N)=O >> CN1CC1=C=C(N)O  65 ± 1
CN=C=CON.O=C1[C@H]2C[C@@]12F >> C/N=C(/C=O)O[C@]1(N)[C@H]2C[C@]21F  20 ± 1
CN=C=CON.O=C1[C@H]2C[C@@]12F >> CN=C=CONC(=O)C1(F)CC1  30 ± 1
CN=C=CON.O=C1[C@H]2C[C@@]12F >> C/N=C1/[C@@H](ON)[C@@]2(C=O)C[C@@]12F  83 ± 1
F[Si@H]1S[C@@H]1Cl >> F[SiH](Cl)C=S  28 ± 1
F[Si@H]1S[C@@H]1Cl >> F[Si-]1[SH+]C1Cl  38 ± 1
F[Si@H]1S[C@@H]1Cl >> Cl.F[Si]1=CS1  55 ± 1
C=C(CCS)C(C)=S >> C/C(S)=C1\CCSC1  28 ± 1
C=C(CCS)C(C)=S >> C/C(S)=C1/CCSC1  41 ± 1
C=C(CCS)C(C)=S >> CC1=C(C)SSCC1  46 ± 2
C=C(CCS)C(C)=S >> CC(=S)C1CCSC1  46 ± 1
O=C=C=NC1=CCCC1=S >> O=C=C=NC1=C(S)CC=C1  69 ± 1
O=C=C=NC1=CCCC1=S >> C/C=C\C1=NC(=C=O)S[C]1  92 ± 1
C[C@H]1NS[C@@H]1C(=O)CN >> CC(/C=C(/[O-])CN)[NH+]=S  35 ± 2
C[C@H]1NS[C@@H]1C(=O)CN >> CC=N.NCC(=O)C=S  42 ± 1
C[C@H]1NS[C@@H]1C(=O)CN >> C[C@H]1NS[C@@H]1/C(O)=C\N  67 ± 1
C[C@H]1NS[C@@H]1C(=O)CN >> CC1NS/C1=C(/O)CN  69 ± 1
C=C1N[C@H](O)[C@@H]1S >> C[C@@]12N[C@H](O)[C@@H]1S2  31 ± 1
C=C1N[C@H](O)[C@@H]1S >> C=C(N)C(S)C=O  44 ± 1
C=C1N[C@H](O)[C@@H]1S >> CC(=N)C(S)C=O  47 ± 1
C=C1N[C@H](O)[C@@H]1S >> C=C1N=CC1S.O  64 ± 1